Calculated reactions, lowest barriers found (gas phase, no zero-point energy; relative to separate molecules; products apart, ions in contact; closed-shell steps only; machine-learned potential)

ONC1=NC(F)CN1

| product | barrier (kJ/mol) | reaction energy (kJ/mol) |
|---|---|---|
| F.ONC1=NCC=N1 | 185 ± 2 | 44 ± 2 |
| F.ONc1ncc[nH]1 | 189 ± 3 | -2 ± 2 |
| O/N=C1\[N-]C(F)C[NH2+]1 | 240 ± 2 | 120 ± 2 |
| C/C(F)=N\C(=N)NO | 348 ± 2 | 10 ± 2 |
| C/N=C(\N=C\F)NO | 437 ± 2 | 70 ± 2 |

C=C([O-])CS(C)(=O)=O

| product | barrier (kJ/mol) | reaction energy (kJ/mol) |
|---|---|---|
| C=S(=O)([O-])CC(C)=O | 112 ± 2 | 39 ± 3 |
| C=C(O)C=S(C)(=O)[O-] | 160 ± 2 | 31 ± 2 |
| C=C1CO1.CS(=O)[O-] | 190 ± 2 | 145 ± 2 |
| [CH-]=C(O)CS(C)(=O)=O | 264 ± 2 | 178 ± 2 |
| C=C(CS(=O)[O-])OC | 275 ± 3 | 30 ± 3 |
| C=C([O-])CS(=C)(=O)O | 286 ± 3 | 217 ± 3 |

CC(C)(C)C(N)C(N)=O

| product | barrier (kJ/mol) | reaction energy (kJ/mol) |
|---|---|---|
| C=C(C)C.N/C=C(\N)O | 278 ± 3 | 197 ± 3 |
| CC(C)(C)/C(N)=C(/N)O | 294 ± 3 | 112 ± 3 |
| CC(C)(C)C(N)=C=O.N | 332 ± 3 | 177 ± 3 |
| CC(C)(C)CN.N=C=O | 371 ± 3 | 76 ± 3 |
| CC(C)C.N=CC(N)=O | 438 ± 3 | 84 ± 3 |

C[C@]1(Cl)C(=O)C[C@@H]1[SiH3]

| product | barrier (kJ/mol) | reaction energy (kJ/mol) |
|---|---|---|
| C=C[SiH3].CC(Cl)=C=O | 224 ± 2 | 145 ± 2 |
| C=C1C(=O)CC1[SiH3].Cl | 226 ± 2 | 77 ± 2 |
| CC1=C([SiH3])CC1=O.Cl | 229 ± 2 | 62 ± 2 |
| C/C(Cl)=C\[SiH3].C=C=O | 231 ± 2 | 90 ± 2 |
| C=C(O)C(C)(Cl)C=[SiH2] | 286 ± 3 | 107 ± 2 |
| C[C@]1(Cl)C(O)=C[C@@H]1[SiH3] | 338 ± 2 | 53 ± 2 |
| C[C@@]1(Cl)[C@@H]([SiH3])[C@H]1C=O | 339 ± 2 | 25 ± 2 |

CCC(CO)=C1CC1

| product | barrier (kJ/mol) | reaction energy (kJ/mol) |
|---|---|---|
| CCC1(C2CC2)CO1 | 281 ± 1 | -9 ± 1 |

CC(=O)N1OOC1=O.N[C]C1=CC1N

| product | barrier (kJ/mol) | reaction energy (kJ/mol) |
|---|---|---|
| C/C([O-])=N\OC(=[NH2+])C1=CC1N.O=C=O | 4 ± 4 | -473 ± 4 |

CC1OC(N=C=O)=NS1

| product | barrier (kJ/mol) | reaction energy (kJ/mol) |
|---|---|---|
| C/C=[S+]\N=C(/[O-])N=C=O | 127 ± 3 | 55 ± 3 |
| C=CO/C(N=C=O)=N\S | 257 ± 3 | 98 ± 3 |
| CC1=S=NC(N=C=O)O1 | 290 ± 3 | 113 ± 3 |
| CC1(N=C=O)N=S=CO1 | 361 ± 3 | 117 ± 3 |
| O=C=NC1=NSCCO1 | 375 ± 3 | 9 ± 3 |

C=C(C)/C=C(/C)[O-]

| product | barrier (kJ/mol) | reaction energy (kJ/mol) |
|---|---|---|
| CC1=C[C-](C)CO1 | 216 ± 2 | 184 ± 8 |
| C=C(C)[CH-]C(=C)O | 218 ± 1 | 123 ± 1 |
| C=[C-]/C=C(/C)OC | 406 ± 9 | 283 ± 2 |

C=C([O-])Cc1ccc(N)cc1

| product | barrier (kJ/mol) | reaction energy (kJ/mol) |
|---|---|---|
| C=C(O)[CH-]c1ccc(N)cc1 | 177 ± 3 | 73 ± 3 |
| C=C([CH2-])Oc1ccc(N)cc1 | 262 ± 3 | 163 ± 3 |
| [CH-]=C(O)Cc1ccc(N)cc1 | 263 ± 3 | 178 ± 3 |
| C=C(O)Cc1c[c-]c(N)cc1 | 313 ± 3 | 143 ± 3 |

CO/C=C(/C)[O-]

| product | barrier (kJ/mol) | reaction energy (kJ/mol) |
|---|---|---|
| [CH2-]/C(O)=C/OC | 207 ± 1 | 135 ± 1 |
| C.COC#C[O-] | 323 ± 1 | 142 ± 1 |
| CO/[C-]=C(/C)O | 388 ± 2 | 140 ± 1 |

C=C/C=C(\[O-])CC

| product | barrier (kJ/mol) | reaction energy (kJ/mol) |
|---|---|---|
| C=[C-]/C=C(\O)CC | 177 ± 1 | 174 ± 1 |
| CCC1=C[CH-]CO1 | 212 ± 1 | 188 ± 8 |
| C=C[CH-]/C(O)=C\C | 224 ± 1 | 114 ± 1 |
| C=C[CH-]/C(O)=C/C | 228 ± 1 | 121 ± 1 |
| C/C=C\C1([O-])CC1 | 266 ± 1 | 155 ± 1 |
| C=C.C=C/C=[C-]\O | 315 ± 1 | 311 ± 1 |
| [CH-]=C(CC)OC=C | 337 ± 1 | 246 ± 1 |

CN[C@H](O)[C@@](O)(CBr)N=S

| product | barrier (kJ/mol) | reaction energy (kJ/mol) |
|---|---|---|
| CNC=O.O/C(CBr)=N\S | 38 ± 9 | -103 ± 9 |
| CN.O=CC(O)(CBr)N=S | 190 ± 9 | 76 ± 9 |